[R]CC(=O)O with water: calculated barriers against R (gas phase, no zero-point energy; reactants and products apart; closed-shell steps only; lowest routes found; ±1.8 kJ/mol)

R = aminomethyl: NCCC(=O)O.O → CCN.O=C(O)O

barrier relative to R = H, reaction energy (kJ/mol)
- chloro  -15  -26
- methyl  -1  -6
- cyclopropyl  -1  -9
- H  0  -16
- dimethylamino  +5  -6
- aminomethyl  +7  -1
- amino  +14  0
(R = H: 354 kJ/mol)